Lowest calculated barriers found (gas phase, electronic energies; products apart)

C=C(C)[C@@]1(C)C=C(F)[C@@H]1S

| product | reaction energy (kcal/mol) | barrier (kcal/mol) | kind |
|---|---|---|---|
| C=C(C)/C(C)=C/C(F)=C/S | -10.8 ± 0.7 | 26.7 ± 0.7 | ring opening |
| C=C(C)[C@@]1(C)C[C@]2(F)S[C@@H]21 | -0.6 ± 0.7 | 56.9 ± 0.7 |  |
| CC(C)=C(C)/C=C(/F)C=S | -10.9 ± 0.7 | 62.1 ± 2.1 |  |
| C=C(C)C1(C)C=C1C=S.F | 33.4 ± 0.7 | 71.6 ± 0.7 | loss of hydrogen fluoride |

BCOC

| product | reaction energy (kcal/mol) | barrier (kcal/mol) | kind |
|---|---|---|---|
| B1COC1.[H][H] | 31.8 ± 0.3 | 41.9 ± 0.3 | loss of hydrogen |
| C=[O+][BH2-]C | -7.5 ± 0.3 | 54.2 ± 0.3 |  |
| [BH2-]=C[O+]=C.[H][H] | 60.8 ± 0.3 | 63.6 ± 0.4 | loss of hydrogen |

C=CCC/C=C(/N)NS

| product | reaction energy (kcal/mol) | barrier (kcal/mol) | kind |
|---|---|---|---|
| C=CCCCC1(N)NS1 | 0.9 ± 0.6 | 37.3 ± 0.7 |  |
| C=CCC/C=C(/[NH3+])[N-]S | 37.9 ± 0.6 | 49.0 ± 0.6 | [1,3] hydrogen shift |
| C=CCCCC(=N)NS | -10.5 ± 0.6 | 58.0 ± 0.6 | [1,3] hydrogen shift |
| C=C=C.C=CC(N)NS | 40.2 ± 0.6 | 75.0 ± 0.6 |  |

C=CC(C)(S)/C(=C\N)CO

| product | reaction energy (kcal/mol) | barrier (kcal/mol) | kind |
|---|---|---|---|
| C=C/C(C)=C(\C=N)CO.S | 13.2 ± 0.7 | 32.2 ± 0.7 | loss of hydrogen sulfide |
| C[C@@H]1S[C@]1(C)/C(=C\N)CO | -8.4 ± 0.7 | 55.2 ± 0.7 |  |
| C=C[C@@]1(C)S[C@@]1(CN)CO | -1.4 ± 0.7 | 57.2 ± 0.7 |  |
| CC1(S)CCOC/C1=C/N | -11.0 ± 0.7 | 66.8 ± 0.8 |  |